Calculated reactions (electronic energies, gas phase; from a machine-learned potential, ±2 kJ/mol)

CNC(F)(S)C1C=C1
- CNC(=S)C1C=C1.F: Ea = 114 kJ/mol  (loss of hydrogen fluoride)
- C/N=C(\S)C1C=C1.F: Ea = 130 kJ/mol  (loss of hydrogen fluoride)
- C[NH2+]C(F)([S-])C1C=C1: Ea = 130 kJ/mol  ([1,3] hydrogen shift)
- C/N=C(\F)C1C=C1.S: Ea = 157 kJ/mol  (loss of hydrogen sulfide)
- C/N=C(/F)C1C=C1.S: Ea = 173 kJ/mol  (loss of hydrogen sulfide)